Calculated reaction path (electronic energies, gas phase; ±3 kJ/mol)

C=CC(=O)/C(=N\O)C(O)OC → C=CC(=O)/C(C=O)=N\O.CO (loss of methanol)

20
reactant, positions in Å
C 0.82 2.15 0.09
C -0.51 2.20 0.05
C -1.40 1.14 -0.47
O -2.44 1.49 -1.04
C -1.13 -0.31 -0.30
N -1.88 -1.25 -0.79
O -2.96 -0.94 -1.53
C 0.03 -0.86 0.51
O -0.27 -2.10 1.07
O 1.12 -0.92 -0.37
C 2.32 -1.31 0.29
H 1.37 1.26 -0.21
H 1.38 3.02 0.40
H -1.04 3.11 0.28
H -3.03 0.04 -1.54
H 0.27 -0.20 1.35
H -0.82 -2.57 0.42
H 3.10 -1.34 -0.47
H 2.21 -2.30 0.74
H 2.58 -0.59 1.07

20
transition state, 221 kJ/mol above the reactant
C 0.80 1.92 -0.13
C -0.49 2.08 0.19
C -1.53 1.14 -0.27
O -2.60 1.60 -0.67
C -1.29 -0.32 -0.32
N -1.93 -1.13 -1.10
O -2.90 -0.64 -1.89
C -0.32 -1.00 0.61
O -0.50 -2.27 0.88
O 1.10 -1.33 -0.29
C 2.28 -1.19 0.50
H 1.14 1.05 -0.68
H 1.53 2.68 0.11
H -0.85 2.97 0.67
H -3.07 0.29 -1.61
H 0.06 -0.34 1.40
H 0.53 -2.29 0.08
H 3.07 -1.76 0.01
H 2.12 -1.58 1.50
H 2.57 -0.14 0.55

20
product, 50 kJ/mol relative to the reactant
C 0.55 1.85 0.63
C -0.75 2.14 0.53
C -1.71 1.21 -0.10
O -2.64 1.65 -0.77
C -1.51 -0.25 0.03
N -2.00 -1.14 -0.78
O -2.78 -0.72 -1.78
C -0.76 -0.83 1.19
O -0.18 -1.89 1.17
O 1.50 -1.02 -1.01
C 2.72 -1.48 -0.45
H 0.95 0.90 0.28
H 1.25 2.58 1.00
H -1.15 3.11 0.79
H -2.95 0.24 -1.66
H -0.80 -0.23 2.12
H 0.82 -1.64 -0.75
H 3.02 -2.44 -0.87
H 2.66 -1.58 0.64
H 3.49 -0.75 -0.69

Bond lengths, start to saddle to product (Å; atoms in order): C8–O10 1.41, 1.71, 3.17; O9–H17 0.97, 1.30, 2.17; O10–H17 2.67, 1.18, 0.96